Lowest calculated barriers found (gas phase, electronic energies; relative to separate molecules; products apart, ions in contact; closed-shell steps only)

Reactant: C#CN(SC=C=O)C1=CC1
Product: O=C(C=S)C=C=NC1=CC1
Reaction energy: -116 ± 3 kJ/mol
Barrier: 85 ± 3 kJ/mol

Reactant: C#CN(SC=C=O)C1=CC1
Product: C#C/N=C1/CC1C(=O)C=S
Reaction energy: -128 ± 3 kJ/mol
Barrier: 94 ± 3 kJ/mol

Reactant: C#CN(SC=C=O)C1=CC1
Product: C#C[N+]#CC=C.O=C=C[S-]
Reaction energy: 31 ± 3 kJ/mol
Barrier: 154 ± 3 kJ/mol

Reactant: C#CN(SC=C=O)C1=CC1
Product: C=C=NC1=CC1.O=C=C=S
Reaction energy: 97 ± 9 kJ/mol
Barrier: 192 ± 3 kJ/mol

---

Reactant: COCc1ccc(N)cc1.Cl
Product: COCC1=CCC(N)(Cl)C=C1
Reaction energy: 58 ± 3 kJ/mol
Barrier: 121 ± 4 kJ/mol

Reactant: COCc1ccc(N)cc1.Cl
Product: COC[C@H]1C=C[C@](N)(Cl)C=C1
Reaction energy: 70 ± 3 kJ/mol
Barrier: 125 ± 3 kJ/mol

Reactant: COCc1ccc(N)cc1.Cl
Product: COCC1=CC=C(N)C(Cl)C1
Reaction energy: 48 ± 3 kJ/mol
Barrier: 186 ± 3 kJ/mol

Reactant: COCc1ccc(N)cc1.Cl
Product: COCC1(Cl)C=CC(N)=CC1
Reaction energy: 59 ± 3 kJ/mol
Barrier: 190 ± 3 kJ/mol

Reactant: COCc1ccc(N)cc1.Cl
Product: COCC1=C[C@@H](Cl)[C@H](N)C=C1
Reaction energy: 82 ± 3 kJ/mol
Barrier: 235 ± 3 kJ/mol

---

Reactant: C=CC(C)(C)C(N)S
Product: C=CC(C)(C)C([NH3+])[S-]
Reaction energy: 78 ± 2 kJ/mol
Barrier: 123 ± 2 kJ/mol

Reactant: C=CC(C)(C)C(N)S
Product: CC=C(C)C.N=CS
Reaction energy: 63 ± 2 kJ/mol
Barrier: 203 ± 2 kJ/mol

Reactant: C=CC(C)(C)C(N)S
Product: C=CC(C)C.NC=S
Reaction energy: 30 ± 2 kJ/mol
Barrier: 303 ± 2 kJ/mol

Reactant: C=CC(C)(C)C(N)S
Product: CC1(C)CCNC1S
Reaction energy: -48 ± 2 kJ/mol
Barrier: 416 ± 2 kJ/mol

---

Reactant: CNOCN.N#C[C-]1[S+]2OC12F
Product: C[NH+](OCN)S/C(C#N)=C(\[O-])F
Reaction energy: -185 ± 4 kJ/mol
Barrier: 91 ± 9 kJ/mol

Reactant: CNOCN.N#C[C-]1[S+]2OC12F
Product: CNOCNC1(F)OSC1=C=N
Reaction energy: -7 ± 4 kJ/mol
Barrier: 155 ± 4 kJ/mol

---

Reactant: C=NN/C=C/SC(C)(C)OC
Product: C=C(C)OC.C=NNCC=S
Reaction energy: 104 ± 3 kJ/mol
Barrier: 243 ± 3 kJ/mol

Reactant: C=NN/C=C/SC(C)(C)OC
Product: [CH2-]/[NH+]=N\C=C\SC(C)(C)OC
Reaction energy: 73 ± 3 kJ/mol
Barrier: 284 ± 3 kJ/mol

---

Reactant: C[C@@]12C[C@@H](C=N1)CS2
Product: C=S.CC1=NC=CC1
Reaction energy: 149 ± 2 kJ/mol
Barrier: 164 ± 2 kJ/mol

Reactant: C[C@@]12C[C@@H](C=N1)CS2
Product: CC1=NCC(C=S)C1
Reaction energy: 38 ± 2 kJ/mol
Barrier: 237 ± 2 kJ/mol

Reactant: C[C@@]12C[C@@H](C=N1)CS2
Product: C1=N[C@@H]2CSC[C@H]1C2
Reaction energy: 2 ± 2 kJ/mol
Barrier: 387 ± 3 kJ/mol

---

Reactant: N#CCOCCl
Product: C=C=N.O=CCl
Reaction energy: 92 ± 2 kJ/mol
Barrier: 256 ± 2 kJ/mol

Reactant: N#CCOCCl
Product: C=O.N#CCCl
Reaction energy: 61 ± 2 kJ/mol
Barrier: 323 ± 2 kJ/mol

Reactant: N#CCOCCl
Product: ClC1N[C]CO1
Reaction energy: 118 ± 2 kJ/mol
Barrier: 342 ± 2 kJ/mol

---

Reactant: CC(C)(C)COC[SiH3]
Product: C[SiH2]OCC(C)(C)C
Reaction energy: -197 ± 2 kJ/mol
Barrier: 262 ± 2 kJ/mol

Reactant: CC(C)(C)COC[SiH3]
Product: CC(C)(C)C[SiH2]CO
Reaction energy: -54 ± 2 kJ/mol
Barrier: 387 ± 9 kJ/mol

Reactant: CC(C)(C)COC[SiH3]
Product: CCC(C)(C)OC[SiH3]
Reaction energy: -3 ± 2 kJ/mol
Barrier: 418 ± 2 kJ/mol

---

Reactant: N#CCCOCC1CO1
Product: CC(=O)COCCC#N
Reaction energy: -114 ± 3 kJ/mol
Barrier: 261 ± 9 kJ/mol

Reactant: N#CCCOCC1CO1
Product: N#CCCOCCC=O
Reaction energy: -95 ± 3 kJ/mol
Barrier: 266 ± 9 kJ/mol

Reactant: N#CCCOCC1CO1
Product: C=CC#N.OCC1CO1
Reaction energy: 63 ± 3 kJ/mol
Barrier: 269 ± 3 kJ/mol

Reactant: N#CCCOCC1CO1
Product: N#CCCO/C=C/CO
Reaction energy: -59 ± 3 kJ/mol
Barrier: 272 ± 3 kJ/mol

Reactant: N#CCCOCC1CO1
Product: N#CCCO/C=C\CO
Reaction energy: -49 ± 3 kJ/mol
Barrier: 277 ± 3 kJ/mol

Reactant: N#CCCOCC1CO1
Product: C=C1CO1.N#CCCO
Reaction energy: 91 ± 3 kJ/mol
Barrier: 352 ± 3 kJ/mol

Reactant: N#CCCOCC1CO1
Product: N=C=CCOCC1CO1
Reaction energy: 116 ± 3 kJ/mol
Barrier: 396 ± 3 kJ/mol

---

Reactant: C#CCCOCC(=O)O
Product: OC1(O)C=C=CCOC1
Reaction energy: 84 ± 2 kJ/mol
Barrier: 264 ± 2 kJ/mol

Reactant: C#CCCOCC(=O)O
Product: C#CC=C.O=C(O)CO
Reaction energy: 49 ± 2 kJ/mol
Barrier: 288 ± 2 kJ/mol

Reactant: C#CCCOCC(=O)O
Product: C#CCC=O.C=C(O)O
Reaction energy: 116 ± 2 kJ/mol
Barrier: 294 ± 2 kJ/mol

Reactant: C#CCCOCC(=O)O
Product: C#CC1COCC1=O.O
Reaction energy: 70 ± 2 kJ/mol
Barrier: 322 ± 2 kJ/mol

Reactant: C#CCCOCC(=O)O
Product: C#CCCOC.O=C=O
Reaction energy: -27 ± 2 kJ/mol
Barrier: 330 ± 2 kJ/mol

Reactant: C#CCCOCC(=O)O
Product: OC1(O)C=C2CC2OC1
Reaction energy: 96 ± 2 kJ/mol
Barrier: 353 ± 2 kJ/mol

---

Reactant: COCCC(C)=O.CS
Product: COCCC(C)(O)SC
Reaction energy: -49 ± 3 kJ/mol
Barrier: 165 ± 3 kJ/mol

Reactant: COCCC(C)=O.CS
Product: CCOC.CSC(C)=O
Reaction energy: -33 ± 3 kJ/mol
Barrier: 269 ± 3 kJ/mol

Reactant: COCCC(C)=O.CS
Product: C.COCCC(=O)SC
Reaction energy: -41 ± 3 kJ/mol
Barrier: 273 ± 3 kJ/mol

Reactant: COCCC(C)=O.CS
Product: COCCC(C)OSC
Reaction energy: 29 ± 3 kJ/mol
Barrier: 379 ± 3 kJ/mol

---

Reactant: CCC1=C(F)SCO1
Product: C=[O+]/C(CC)=C(/F)[S-]
Reaction energy: 169 ± 2 kJ/mol
Barrier: 250 ± 9 kJ/mol

Reactant: CCC1=C(F)SCO1
Product: CCC1O[CH-][S+]=C1F
Reaction energy: 174 ± 9 kJ/mol
Barrier: 287 ± 3 kJ/mol

Reactant: CCC1=C(F)SCO1
Product: CC=C=C(F)SCO
Reaction energy: 92 ± 2 kJ/mol
Barrier: 372 ± 2 kJ/mol